[R]CC(=O)F with cyclopentadiene (addition): calculated barriers against R (electronic energies, gas phase; relative to separate molecules; lowest routes found; ±0.8 kcal/mol)

R = trifluoromethyl: C1=CCC=C1.O=C(F)CC(F)(F)F → O=C(F)[C@@H]([C@H]1C=CCC1)C(F)(F)F

| R | barrier (kcal/mol) | reaction energy (kcal/mol) |
|---|---|---|
| dihydroxyboryl | 47.8 | -20.3 |
| H | 50.7 | -18.3 |
| trifluoromethyl | 45.5 | -18.7 |
| methyl | 46.1 | -18.4 |
| 2-hydroxyethyl | 45.7 | -18.0 |
| bromo | 44.1 | -22.4 |